Calculated reaction energies (electronic energies, gas phase; products apart; closed-shell steps only; machine-learned potential, ±0.02 eV)

# O=NC1=C(F)NC1
1. C=C(N=O)C(=N)F; reaction energy -0.90 eV
2. N=C(F)C1=NOC1; reaction energy -1.01 eV
3. FC12NCC1=NO2; reaction energy +0.86 eV
4. O/N=C1\[CH-][NH+]=C1F; reaction energy +1.38 eV
5. O=NC1[CH-][NH+]=C1F; reaction energy +1.82 eV
6. O/N=C1\CN=C1F; reaction energy -0.87 eV

# C=C1B(CC)CCON1[SiH3]
1. CCB(CCO[SiH3])C1=NC1; reaction energy -0.69 eV
2. CC[B-]1(CC=O)C(C)=[N+]1[SiH3]; reaction energy -1.51 eV
3. CCB1CCOC/C1=N\[SiH3]; reaction energy -1.17 eV
4. C=CB(CC)C(=C)N(O)[SiH3]; reaction energy +0.48 eV

# CC[C@@H](OC)[C@@H](C)C(C)=O
1. C=C(O)[C@H](C)[C@@H](CC)OC; reaction energy +0.43 eV
2. CCC(OC)/C(C)=C(/C)O; reaction energy +0.32 eV
3. C/C=C/C(C)C(C)=O.CO; reaction energy +0.73 eV
4. C=CC(CC)OC.CC=O; reaction energy +1.34 eV
5. C.CO[C@@H]1CCC(=O)[C@@H]1C; reaction energy +0.17 eV
6. C=C=O.CCC(CC)OC; reaction energy +1.27 eV

# C=C(OC1NO1)C(=O)S
1. N=COCC(=O)C(=O)S; reaction energy -2.21 eV
2. C=C(OC1NO1)C(O)=S; reaction energy +0.18 eV
3. O=CNCC(=O)C(=O)S; reaction energy -3.21 eV
4. C=C(OC(N)=O)C(=O)S; reaction energy -3.33 eV
5. C=C(O/C=[NH+]\[O-])C(=O)S; reaction energy -0.02 eV